Calculated barriers (gas phase, electronic energies; closed-shell steps only)

O[C@@H](F)[C@H:4]([SiH3])[C@@H:3]([SiH3])[O:2]C(S)=[CH2:1] → OC(F)/[C:4]([SiH3])=[CH:3]/[SiH3].SC([CH3:1])=[O:2] (fragmentation): broken O2–C3, C4–H5; formed C1–H5; barrier 33.1 ± 0.8 kcal/mol

C=[C:1]([SH:2])[O:3][C@H]([SiH3])[C@@H]([SiH3])[C@@H](O)F → C=[C:1]=[S:2].O[C@@H](F)[C@H]([SiH3])[C@@H]([SiH3])[OH:3] (fragmentation): broken C1–O3, S2–H4; formed O3–H4; barrier 42.6 ± 0.8 kcal/mol

O[C@@H](F)[C@H]([SiH3])[C@@H]([SiH3])OC(=[CH2:1])[SH:2] → O[C@@H](F)[C@H]([SiH3])[C@@H]([SiH3])OC([CH3:1])=[S:2] ([1,3] hydrogen shift): broken S2–H3; formed C1–H3; barrier 43.3 ± 0.8 kcal/mol

C=C(S)O[C@H]([SiH3])[C@@H]([SiH3])[C@@H:1]([OH:2])[F:3] → C=C(S)O[C@H]([SiH3])[C@@H]([SiH3])[CH:1]=[O:2].[FH:3] (loss of hydrogen fluoride): broken C1–F3, O2–H4; formed F3–H4; barrier 46.4 ± 0.8 kcal/mol

O[C@@H](F)[C@H]([SiH3])[C@H](O[C:2](S)=[CH2:1])[SiH3:3] → O[C@@H](F)[C@H]([SiH3])[C@@H]1O[C@@H:2](S)[CH2:1][SiH2:3]1 (rearrangement): broken Si3–H4; formed C1–Si3, C2–H4; barrier 48.8 ± 0.8 kcal/mol

* * *

CCCS/[C:2](C[OH:3])=[CH:1]/C → CCCS[C:2]1([CH2:1]C)C[O:3]1 (rearrangement): broken O3–H4; formed C1–H4, C2–O3; barrier 63.5 ± 0.7 kcal/mol

CC[CH2:3][S:2]/C(CO)=[CH:1]/C → CC[CH2:3][CH:1](C)C(CO)=[S:2] ([1,3] shift of a group): broken S2–C3; formed C1–C3; barrier 73.3 ± 2.1 kcal/mol

C/C=C(\CO)S[CH2:1][CH2:2][CH3:3] → C/C=C(\CO)S[CH3:1].[CH2:2]=[CH2:3] (loss of ethylene): broken C1–C2, C3–H4; formed C1–H4; barrier 88.0 ± 2.1 kcal/mol

C/[CH:1]=[C:2](\CO)SCC[CH3:3] → C[CH2:1][C:2]1(CO)SCC[CH2:3]1 (rearrangement): broken C3–H4; formed C1–H4, C2–C3; barrier 95.3 ± 0.7 kcal/mol

C/C=[C:1](/SCCC)[CH2:2][OH:3] → C/C=[CH:1]/SCCC.[CH2:2]=[O:3] (loss of formaldehyde): broken C1–C2, O3–H4; formed C1–H4; barrier 99.0 ± 0.7 kcal/mol

C/[CH:1]=[C:2](\CO)SCC[CH3:3] → C[C@@H:1]1[C@@H:2](CO)SCC[CH2:3]1 (rearrangement): broken C3–H4; formed C1–C3, C2–H4; barrier 99.2 ± 0.6 kcal/mol

* * *

COC(CC(C)=S)([NH2:1])[SH:2] → COC(CC(C)=S)([NH3+:1])[S-:2] ([1,3] hydrogen shift): broken S2–H3; formed N1–H3; barrier 28.5 ± 0.6 kcal/mol

CO[C:1](CC(C)=S)([NH2:2])[SH:3] → CO[C:1](CC(C)=S)=[NH:2].[SH2:3] (loss of hydrogen sulfide): broken C1–S3, N2–H4; formed S3–H4; barrier 32.6 ± 0.6 kcal/mol

CC(=S)C[C:2](N)([O:1]C)[SH:3] → CC(=S)C[C:2](N)=[S:3].C[OH:1] (loss of methanol): broken O1–C2, S3–H4; formed O1–H4; barrier 32.7 ± 0.6 kcal/mol

COC(N)(S)CC([CH3:1])=[S:2] → COC(N)(S)CC(=[CH2:1])[SH:2] ([1,3] hydrogen shift): broken C1–H3; formed S2–H3; barrier 59.9 ± 0.7 kcal/mol